Isomers by computed energy, kcal/mol (gas phase, no zero-point energy; best shapes found; ±0.5 kcal/mol)

CCC(=S)[SiH2]OC  0.0
CC(=S)CCO[SiH3]  3.2
COCCC1[SiH2]S1  21.9
COC/C=C/S[SiH3]  27.9
COC/C=C(/[SiH3])S  39.4
COCCC([SiH3])=S  39.4
COCCC(=[SiH2])S  58.8

CC(C)=CC#CCCl  0.0
C=C(C)C=C=CCCl  0.3
C=C=C(Cl)C=C(C)C  3.2
C=C=C=CC(C)(C)Cl  8.8

CC(C=S)CCO  0.0
C[C@@H]1CC[C@H]1SO  9.5
CC1CC[CH-][S+]1O  20.9

Fc1ccc(CC(=S)Br)cc1  0.0
Fc1ccc(C(Br)C=S)cc1  4.2
FC1=CC/C(=C/C(=S)Br)C=C1  28.3
FC1=C=CC(CC(=S)Br)=CC1  75.6